Computed reactant, transition state and product (gas phase, electronic energies; machine-learned potential, ±0.6 kcal/mol)

C=C(C)N(C)C(S)CO → CC(C)=[N+](C)C([S-])CO ([1,5] hydrogen shift)

Start (Å)
C 1.679 1.183 -0.901
C 0.597 1.287 -0.108
C 0.144 2.642 0.355
N -0.132 0.197 0.390
C -1.553 0.386 0.644
C 0.222 -1.102 -0.101
S -0.425 -1.495 -1.796
C -0.256 -2.242 0.793
O 0.440 -3.434 0.507
H 2.223 2.078 -1.156
H 2.066 0.251 -1.281
H 0.876 3.388 0.056
H -0.815 2.918 -0.081
H 0.042 2.674 1.440
H -2.140 0.366 -0.280
H -1.720 1.329 1.150
H -1.913 -0.402 1.300
H 1.304 -1.173 -0.143
H 0.437 -0.732 -2.475
H -0.031 -1.984 1.827
H -1.335 -2.391 0.698
H 0.331 -3.613 -0.432

Saddle point (Å), 20 kcal/mol above the start
C 1.600 0.991 -1.061
C 0.560 1.229 -0.144
C -0.020 2.601 -0.002
N -0.057 0.188 0.419
C -1.347 0.341 1.080
C 0.281 -1.157 -0.091
S -0.073 -1.251 -1.876
C -0.419 -2.280 0.656
O 0.095 -3.519 0.227
H 2.033 1.868 -1.521
H 2.317 0.208 -0.840
H 0.580 3.307 -0.566
H -1.045 2.637 -0.371
H -0.027 2.920 1.041
H -2.152 0.140 0.372
H -1.451 1.345 1.470
H -1.419 -0.355 1.909
H 1.352 -1.295 0.064
H 0.871 0.154 -1.848
H -0.211 -2.215 1.725
H -1.500 -2.228 0.497
H 0.073 -3.499 -0.737

Product (Å), 9 kcal/mol from the start
C 1.725 1.022 -0.927
C 0.493 1.175 -0.096
C 0.120 2.549 0.357
N -0.261 0.156 0.137
C -1.596 0.275 0.727
C 0.086 -1.209 -0.378
S -0.740 -1.451 -1.940
C -0.268 -2.278 0.657
O 0.135 -3.523 0.148
H 2.063 2.000 -1.255
H 2.528 0.556 -0.356
H 1.025 3.139 0.480
H -0.485 3.031 -0.415
H -0.434 2.555 1.289
H -2.234 -0.391 0.152
H -1.967 1.288 0.637
H -1.565 -0.026 1.772
H 1.170 -1.222 -0.475
H 1.500 0.395 -1.791
H 0.277 -2.120 1.592
H -1.342 -2.270 0.861
H -0.184 -3.520 -0.771

Bond lengths, start to saddle to product (Å; atoms in order): S7–H19 1.34, 1.69, 2.91; C1–H19 2.77, 1.36, 1.09